Addition, calculated barrier and reaction energy (electronic energies, gas phase; relative to the pair in contact; closed-shell steps only; from a machine-learned potential)

(barrier, reaction energy; kcal/mol)
FC(F)(F)OCN=C=S.[C-]#N → N#C/C([S-])=N\COC(F)(F)F: 2.6 ± 0.8, -25.1 ± 0.8
FCN=C=S.[F-] → FC/N=C(\F)[S-]: 3.0 ± 0.4, -15.9 ± 0.5
CN=C=S.[N-]=[N+]=[N-] → C/N=C(/[S-])N=[N+]=[N-]: 4.0 ± 0.5, -4.2 ± 0.5
S=C=NCCl.[C-]#N → N#C/C([S-])=N\CCl: 4.4 ± 0.5, -23.2 ± 0.5
NCN=C=S.[F-] → NC/N=C(\F)[S-]: 5.0 ± 0.5, -6.2 ± 0.4
FCCN=C=S.[F-] → FCC/N=C(\F)[S-]: 5.1 ± 0.5, -13.1 ± 0.5
S=C=NCC1CC1.[OH-] → O/C([S-])=N\CC1CC1: 5.5 ± 0.6, -29.3 ± 0.6
C[S-].OCN=C=S → CS/C([S-])=N\CO: 5.8 ± 0.5, -5.7 ± 0.5
C[O-].S=C=NCc1cccs1 → CO/C([S-])=N\Cc1cccs1: 6.7 ± 0.8, -29.0 ± 0.8
C=C[O-].CCCN=C=S → C=CO/C([S-])=N\CCC: 7.4 ± 0.6, -7.2 ± 0.6
C[O-].N#Cc1ccc(CN=C=S)cc1 → CO/C([S-])=N\Cc1ccc(C#N)cc1: 8.5 ± 1.0, -28.3 ± 1.0
S=C=NCC1CCC1.[F-] → F/C([S-])=N\CC1CCC1: 8.8 ± 0.7, -5.8 ± 0.7
Fc1ccc(CN=C=S)cc1.[F-] → F/C([S-])=N\Cc1ccc(F)cc1: 11.2 ± 0.8, -7.1 ± 0.9
OCN=C=S.[C-]#N → N#C/C([S-])=N\CO: 15.0 ± 0.5, -7.6 ± 0.5
C=[NH2+].S=C=NCc1ccco1 → NCC1C=C[O+]=C1CN=C=S: 18.4 ± 0.8, +14.3 ± 0.8
CC(=O)CN=C=S.[N-]=[N+]=[N-] → CC(=O)C/N=C(/[S-])N=[N+]=[N-]: 18.8 ± 0.8, +2.3 ± 0.7
CC#CCN=C=S.[CH2-]C#N → CC#CCN([C-]=S)CC#N: 21.3 ± 0.8, +6.8 ± 0.8
CSCN=C=S.[CH2-]C#N → CSCN([C-]=S)CC#N: 24.0 ± 0.8, +11.2 ± 0.7
C=[NH2+].CN=C=S → C=NC(=S)[NH2+]C: 34.6 ± 0.4, +5.6 ± 0.4
C[S-].S=C=NCc1cccs1 → [CH2-]S[C@H]1C=CS[C@@H]1CN=C=S: 41.0 ± 0.8, +36.2 ± 0.8
C=CCN=C=S.C=[NH2+] → C=[NH+]CCCN=C=S: 49.6 ± 0.6, -13.1 ± 0.6
C=CCCN=C=S.[Cl-] → C=CC(Cl)C/N=C/[S-]: 56.9 ± 0.6, +23.8 ± 0.6
C[S-].NCN=C=S → NC/N=C(/S)C[S-]: 70.6 ± 0.5, -1.9 ± 0.5
CN=C=S.[Cl-] → [S-]/C=N/CCl: 71.4 ± 0.3, +24.9 ± 0.4
C#CCN=C=S.[Br-] → [CH-]=C=C/N=C/SBr: 79.2 ± 0.5, +25.0 ± 0.7